Calculated relative energies of isomers, kcal/mol (gas phase, no zero-point energy; best shapes found)

isomer,energy
CCN/C=P/S/C=N\O,0.0
CC/N=C/PS/C=N\O,6.2 ± 0.6
CC/N=C/PO/N=C\S,10.3 ± 0.6

---

isomer,energy
O=C1NC=N/C1=N/O,0.0
O=Nc1nc[nH]c1O,13.4 ± 2.1
O=Nc1[nH]c[nH+]c1[O-],17.7 ± 2.1
O=NC1=NCNC1=O,26.5 ± 2.1
O=NC1=NCN=C1O,33.5 ± 2.1
N/C=N\C(=C=O)N=O,40.4 ± 2.1
C=NC(=O)C(=N)N=O,51.7 ± 2.1

---

isomer,energy
C#CC(=O)C(=C)C,0.0
C#CC1=C(C)CO1,25.6 ± 0.3
C=C=C1OCC1=C,25.8 ± 0.3
C=C=C1OC=C1C,29.5 ± 0.3
CC1=C=C=COC1,53.6 ± 0.3

---

isomer,energy
COC1=NCC(=N)C1C,0.0
COC1=NCN=CC1C,2.8 ± 0.6
C=N[C@@H](OC)[C@H](C)C#N,16.0 ± 0.6

---

isomer,energy
O=NC1=CN=COC1,0.0
O=NC1=COCN=C1,4.0 ± 0.6
O=N[C@@H]1[C@H]2N=CO[C@@H]12,13.8 ± 0.6
C=N/C=C(\C=O)N=O,16.0 ± 0.6
C1=NCOC2ON=C12,18.8 ± 0.6

---

isomer,energy
O=C1CCCN1,0.0
C=CCC(N)=O,12.9 ± 0.4
CC1CNC1=O,18.4 ± 0.4
CC(=O)/C=C/N,19.2 ± 0.4
C=C(O)/C=C/N,32.5 ± 0.4
NCC1CC1=O,55.2 ± 0.4
NCOC1=CC1,80.5 ± 0.4